Calculated reactions (gas phase, no zero-point energy; reactants and products apart; from a machine-learned potential)

C1NC1C[C:1]#[CH:2].c1c[cH:4]cn[cH:3]1 → C1=C[C@H:4]2C=N[C@@H:3]1[CH:2]=[C:1]2C[C@@H]1CN1 ([4+2] cycloaddition): formed C1–C4, C2–C3; ΔE -59 ± 4 kJ/mol, activation energy 144 ± 4 kJ/mol

C#CCC1N[CH2:1]1.c1c[cH:3]nc[cH:2]1 → C#CC[C@H]1N[C@@H:1]1[C@@H:2]1C=C[CH2:3]N=C1 (addition): broken C1–H4; formed C1–C2, H4–C3; ΔE 30 ± 4 kJ/mol, activation energy 290 ± 4 kJ/mol

C[C:1](C1CN1)=[O:2].c1c[nH:4]c[cH:3]1 → C[C@@:1]([C@@H]1CN1)([OH:2])[C@@H:3]1C=C[N:4]=C1 (addition): broken N4–H5; formed C1–C3, O2–H5; ΔE 23 ± 3 kJ/mol, activation energy 184 ± 3 kJ/mol

CC(=O)C1C[NH:1]1.c1c[cH:2][cH:3][nH]1 → CC(=O)[C@@H]1C[N:1]1[C@H:2]1C=CN[CH2:3]1 (addition): broken N1–H4; formed N1–C2, H4–C3; ΔE 30 ± 3 kJ/mol, activation energy 256 ± 3 kJ/mol

CC(=O)C1C[NH:1]1.c1c[cH:2][cH:3][nH]1 → CC(=O)[C@@H]1C[N:1]1[C@@H:3]1NC=C[CH2:2]1 (addition): broken N1–H4; formed N1–C3, H4–C2; ΔE 14 ± 3 kJ/mol, activation energy 276 ± 3 kJ/mol

CC(=O)C1N[CH2:1]1.c1c[cH:3][nH][cH:2]1 → CC(=O)[C@@H]1N[C@H:1]1[C@@H:3]1C=C[CH2:2]N1 (addition): broken C1–H4; formed C1–C3, H4–C2; ΔE 14 ± 3 kJ/mol, activation energy 283 ± 3 kJ/mol

c1c(C2CN2)[cH:2]cn[cH:1]1.c1c[cH:3][cH:4][nH]1 → C1=C[C@H:3]2[C@@H:2]3C=N[C@@H:1](C=C3[C@H]3CN3)[C@H:4]2N1 ([4+2] cycloaddition): formed C1–C4, C2–C3; ΔE 72 ± 4 kJ/mol, activation energy 171 ± 4 kJ/mol

c1c[c:1](C2CN2)[cH:2]cn1.c1c[nH:4]c[cH:3]1 → C1=C[C@@:1]([C@H]2CN2)([C@H:3]2C=C[N:4]=C2)[CH2:2]C=N1 (addition): broken N4–H5; formed C1–C3, C2–H5; ΔE 111 ± 4 kJ/mol, activation energy 272 ± 4 kJ/mol

C=CCC1C[NH:1]1.[SiH4:2] → C=CCC1C[N:1]1[SiH3:2].[H:3][H:4] (exchange): broken N1–H3, Si2–H4; formed N1–Si2, H3–H4; ΔE -27 ± 2 kJ/mol, activation energy 171 ± 2 kJ/mol

C1NC1C[CH:1]=[CH2:2].[SiH4:3] → C1N[C@H]1C[C@H:1]([CH3:2])[SiH3:3] (addition): broken Si3–H4; formed C1–Si3, C2–H4; ΔE -125 ± 2 kJ/mol, activation energy 225 ± 2 kJ/mol

C=CC[CH:3]1[CH2:1][NH:2]1.[SiH4:4] → C=CC[CH:3]=[CH2:1].[NH2:2][SiH3:4] (exchange): broken C1–N2, N2–C3, Si4–H5; formed N2–Si4, N2–H5; ΔE -150 ± 2 kJ/mol, activation energy 235 ± 2 kJ/mol

C=CCC1[CH2:1][NH:2]1.[SiH4:3] → C=CCC([CH3:1])[NH:2][SiH3:3] (two become one): broken C1–N2, Si3–H4; formed C1–H4, N2–Si3; ΔE -228 ± 2 kJ/mol, activation energy 236 ± 2 kJ/mol

C=CC[CH:2]1C[NH:1]1.[SiH4:3] → C=CC[CH2:2]C[NH:1][SiH3:3] (two become one): broken N1–C2, Si3–H4; formed N1–Si3, C2–H4; ΔE -216 ± 2 kJ/mol, activation energy 259 ± 2 kJ/mol

ClCC1C[NH:1]1.[SiH4:2] → ClCC1C[N:1]1[SiH3:2].[H:3][H:4] (exchange): broken N1–H3, Si2–H4; formed N1–Si2, H3–H4; ΔE -25 ± 2 kJ/mol, activation energy 178 ± 2 kJ/mol

ClC[CH:2]1C[NH:1]1.[SiH4:3] → ClC[CH2:2]C[NH:1][SiH3:3] (two become one): broken N1–C2, Si3–H4; formed N1–Si3, C2–H4; ΔE -222 ± 2 kJ/mol, activation energy 236 ± 2 kJ/mol

ClCC1[CH2:1][NH:2]1.[SiH4:3] → ClCC([CH3:1])[NH:2][SiH3:3] (two become one): broken C1–N2, Si3–H4; formed C1–H4, N2–Si3; ΔE -231 ± 2 kJ/mol, activation energy 240 ± 2 kJ/mol

ClC[CH:1]1CN1.[SiH4:2] → ClC[C:1]1([SiH3:2])CN1.[H:3][H:4] (exchange): broken C1–H3, Si2–H4; formed C1–Si2, H3–H4; ΔE 25 ± 2 kJ/mol, activation energy 244 ± 2 kJ/mol

CC1C[NH:1]1.[SiH4:2] → CC1C[N:1]1[SiH3:2].[H:3][H:4] (exchange): broken N1–H3, Si2–H4; formed N1–Si2, H3–H4; ΔE -26 ± 2 kJ/mol, activation energy 170 ± 2 kJ/mol

C[CH:2]1C[NH:1]1.[SiH4:3] → C[CH2:2]C[NH:1][SiH3:3] (two become one): broken N1–C2, Si3–H4; formed N1–Si3, C2–H4; ΔE -217 ± 1 kJ/mol, activation energy 231 ± 2 kJ/mol

CC1[CH2:1][NH:2]1.[SiH4:3] → CC([CH3:1])[NH:2][SiH3:3] (two become one): broken C1–N2, Si3–H4; formed C1–H4, N2–Si3; ΔE -228 ± 1 kJ/mol, activation energy 236 ± 2 kJ/mol

C[CH:1]1CN1.[SiH4:2] → C[C:1]1([SiH3:2])CN1.[H:3][H:4] (exchange): broken C1–H3, Si2–H4; formed C1–Si2, H3–H4; ΔE 26 ± 1 kJ/mol, activation energy 320 ± 1 kJ/mol

C1NC1[CH3:1].[SiH4:2] → C1NC1[CH2:1][SiH3:2].[H:3][H:4] (exchange): broken C1–H3, Si2–H4; formed C1–Si2, H3–H4; ΔE 27 ± 1 kJ/mol, activation energy 340 ± 1 kJ/mol

CP(C)C1C[NH:1]1.[SiH4:2] → CP(C)C1C[N:1]1[SiH3:2].[H:3][H:4] (exchange): broken N1–H3, Si2–H4; formed N1–Si2, H3–H4; ΔE -24 ± 2 kJ/mol, activation energy 168 ± 2 kJ/mol

CP(C)[CH:2]1C[NH:1]1.[SiH4:3] → CP(C)[CH2:2]C[NH:1][SiH3:3] (two become one): broken N1–C2, Si3–H4; formed N1–Si3, C2–H4; ΔE -217 ± 2 kJ/mol, activation energy 227 ± 2 kJ/mol

CP(C)C1[CH2:1][NH:2]1.[SiH4:3] → CP(C)C([CH3:1])[NH:2][SiH3:3] (two become one): broken C1–N2, Si3–H4; formed C1–H4, N2–Si3; ΔE -224 ± 2 kJ/mol, activation energy 240 ± 2 kJ/mol

CP(C1CN1)[CH3:1].[SiH4:2] → CP(C1CN1)[CH2:1][SiH3:2].[H:3][H:4] (exchange): broken C1–H3, Si2–H4; formed C1–Si2, H3–H4; ΔE 23 ± 2 kJ/mol, activation energy 332 ± 2 kJ/mol

NCC1C[NH:1]1.[SiH4:2] → NCC1C[N:1]1[SiH3:2].[H:3][H:4] (exchange): broken N1–H3, Si2–H4; formed N1–Si2, H3–H4; ΔE -26 ± 2 kJ/mol, activation energy 172 ± 2 kJ/mol

NCC1[CH2:1][NH:2]1.[SiH4:3] → NCC([CH3:1])[NH:2][SiH3:3] (two become one): broken C1–N2, Si3–H4; formed C1–H4, N2–Si3; ΔE -228 ± 2 kJ/mol, activation energy 242 ± 2 kJ/mol

NCC1N[CH2:1]1.[SiH4:2] → NC[C@H]1N[C@@H:1]1[SiH3:2].[H:3][H:4] (exchange): broken C1–H3, Si2–H4; formed C1–Si2, H3–H4; ΔE 23 ± 2 kJ/mol, activation energy 321 ± 2 kJ/mol

C1NC1[CH2:1][NH2:2].[SiH4:3] → C1NC1[CH3:1].[NH2:2][SiH3:3] (exchange): broken C1–N2, Si3–H4; formed C1–H4, N2–Si3; ΔE -114 ± 2 kJ/mol, activation energy 321 ± 2 kJ/mol